Lowest calculated barriers found (gas phase, no zero-point energy; relative to separate molecules; products apart, ions in contact; closed-shell steps only; machine-learned potential)

C[C@]1(CF)O[C@@H]1S

| product | barrier (kcal/mol) | reaction energy (kcal/mol) |
|---|---|---|
| CC(O)(C=S)CF | 37.3 ± 0.5 | -14.5 ± 0.5 |
| CC(S)(C=O)CF | 47.6 ± 0.5 | -19.1 ± 0.5 |
| C=C(CF)C(O)S | 61.8 ± 0.5 | -8.9 ± 0.5 |
| C/C(=C/F)C(O)S | 66.6 ± 0.5 | -9.1 ± 0.5 |
| C/C=C\F.O=CS | 74.6 ± 0.5 | -0.8 ± 0.5 |
| C[C@@]1(F)C[C@@H](S)O1 | 82.0 ± 0.5 | -15.1 ± 0.5 |


NCC1[BH2-][O+]1CO

| product | barrier (kcal/mol) | reaction energy (kcal/mol) |
|---|---|---|
| BOCO.C=CN | 30.6 ± 0.5 | -19.4 ± 0.5 |
| C=O.NCC1BO1.[H][H] | 41.0 ± 0.5 | 26.1 ± 0.5 |
| C=O.NCC1[BH2-][OH+]1 | 53.2 ± 0.5 | 19.1 ± 0.5 |


CCS[C@](C)(F)C[C@H](C)CC

| product | barrier (kcal/mol) | reaction energy (kcal/mol) |
|---|---|---|
| C=C(CC(C)CC)SCC.F | 62.1 ± 0.8 | 14.2 ± 0.8 |
| CCS/C(C)=C\C(C)CC.F | 62.7 ± 0.8 | 11.8 ± 0.8 |
| C=C(F)CC(C)CC.CCS | 71.1 ± 0.8 | 23.1 ± 0.8 |
| CCSC[C@H](F)C[C@H](C)CC | 97.3 ± 0.8 | 2.8 ± 0.8 |


C=CC(=O)OC.S=C1COCS1

| product | barrier (kcal/mol) | reaction energy (kcal/mol) |
|---|---|---|
| COC1=CCSC2(COCS2)O1 | 23.2 ± 0.8 | 2.1 ± 0.9 |
| COC(=O)CCSC1=COCS1 | 26.4 ± 0.9 | -15.4 ± 0.8 |


CCC(=O)C(C)(F)CC

| product | barrier (kcal/mol) | reaction energy (kcal/mol) |
|---|---|---|
| C/C=C(\C)C(=O)CC.F | 61.3 ± 0.6 | 13.6 ± 0.6 |
| C=C(CC)C(=O)CC.F | 62.0 ± 0.6 | 15.8 ± 0.6 |
| C=C.CC/C(O)=C(/C)F | 65.9 ± 0.6 | 43.9 ± 0.6 |
| C/C=C(\O)C(C)(F)CC | 75.4 ± 0.6 | 11.1 ± 0.6 |
| C/C=C(\C)F.CCC=O | 80.7 ± 0.6 | 30.6 ± 0.6 |
| CC[C@]1(O)[C@H](C)[C@]1(C)F | 86.5 ± 2.1 | 25.2 ± 0.6 |
| CC=C=O.CCC(C)F | 86.8 ± 0.6 | 31.1 ± 0.6 |


CC[C@H]1NCS[C@@H]1SC

| product | barrier (kcal/mol) | reaction energy (kcal/mol) |
|---|---|---|
| C=N[C@H](CC)[C@H](S)SC | 47.5 ± 0.7 | 16.2 ± 0.6 |
| CC/C(=C\SC)NCS | 70.6 ± 2.1 | 13.3 ± 0.7 |
| CC/C=N/CSCSC | 71.3 ± 0.7 | 13.8 ± 0.6 |
| C/C=C/C(SC)SCN | 77.2 ± 0.6 | 16.2 ± 0.7 |
| CC.CSC1C=NCS1 | 104.5 ± 0.6 | 17.3 ± 0.6 |


C=C=C1N=CCCO1

| product | barrier (kcal/mol) | reaction energy (kcal/mol) |
|---|---|---|
| C=CC1=NC=CCO1 | 56.0 ± 0.6 | -24.7 ± 0.6 |
| C=C=C=NC=C.C=O | 59.5 ± 0.6 | 39.7 ± 0.6 |
| C=C=C(O)/N=C\C=C | 69.7 ± 0.6 | 9.6 ± 0.6 |
| C=C=C=NCCC=O | 76.2 ± 0.6 | 11.5 ± 0.6 |


C[C@H]1C[C@H](N)N1

| product | barrier (kcal/mol) | reaction energy (kcal/mol) |
|---|---|---|
| CC(N)CC=N | 54.5 ± 0.4 | -8.2 ± 0.4 |
| CC1CC=N1.N | 62.9 ± 0.4 | 15.7 ± 0.4 |
| C=CN.CC=N | 67.9 ± 0.4 | 12.3 ± 0.4 |
| C=CCC(N)N | 71.2 ± 0.4 | -4.0 ± 0.4 |
| CC(C)NC=N | 89.2 ± 0.4 | -16.5 ± 0.4 |


CC(=O)OCC(=[NH2+])O

| product | barrier (kcal/mol) | reaction energy (kcal/mol) |
|---|---|---|
| C[C@]12[NH2+][C@](O)(CO1)O2 | 48.5 ± 0.6 | 47.4 ± 0.6 |
| CC(=O)[NH2+]C1(O)CO1 | 61.0 ± 0.6 | 51.3 ± 0.6 |
| C=C1OCC(=[NH2+])O1.O | 74.5 ± 0.6 | 32.2 ± 0.6 |
| C=C(O)OCC(=[NH2+])O | 77.1 ± 0.6 | 27.6 ± 0.6 |
| CC(=O)O/C=C(/N)[OH2+] | 97.2 ± 0.6 | 53.2 ± 0.6 |


CSCN(C)/C(N)=C/Cl

| product | barrier (kcal/mol) | reaction energy (kcal/mol) |
|---|---|---|
| CS/C=[N+](\C)[C-](N)CCl | 43.1 ± 0.7 | 31.1 ± 0.6 |
| CSC[NH+](C)/C([NH-])=C/Cl | 52.0 ± 0.6 | 36.1 ± 0.6 |
| CN1CSCC1(N)CCl | 53.0 ± 0.6 | -13.7 ± 0.6 |
| CSC/N=C(\N)C(C)Cl | 77.0 ± 0.6 | -17.8 ± 0.6 |


C=C1CC1(C)N.O=c1o[nH]nc1Cl

| product | barrier (kcal/mol) | reaction energy (kcal/mol) |
|---|---|---|
| C=CCC(C)(N)n1nc(Cl)c(=O)o1 | 24.3 ± 0.9 | -47.3 ± 0.9 |
| C=C1CC1(C)Nc1n[nH]oc1=O.Cl | 31.9 ± 0.9 | -17.3 ± 0.9 |
| C[C@]1(N)C=C1C[C@@]1(Cl)NNOC1=O | 43.3 ± 0.9 | -4.6 ± 0.9 |
| C[C@]1(N)C=C1C[C@@]1(O)ONN=C1Cl | 43.7 ± 0.9 | 6.7 ± 0.9 |


CCC(=N)S.COCCOC

| product | barrier (kcal/mol) | reaction energy (kcal/mol) |
|---|---|---|
| CCC(=N)SC.COCCO | 63.6 ± 0.8 | -13.5 ± 0.8 |